Calculated reactions, lowest barriers found (gas phase, electronic energies; reactants and products apart; closed-shell steps only)

# C[N+](C)=CC=S(C)(=O)O[B-](F)(F)F
1. C=S(=O)(CC=[N+](C)C)O[B-](F)(F)F; reaction energy 36.1 ± 0.9 kcal/mol   Ea = 69.3 ± 0.9 kcal/mol  ([1,3] hydrogen shift)
2. C=S(=O)(/C=C/N(C)C)[OH+][B-](F)(F)F; reaction energy 48.2 ± 0.9 kcal/mol   Ea = 70.1 ± 0.9 kcal/mol  ([1,3] hydrogen shift)
3. CC(C=[N+](C)C)S(=O)O[B-](F)(F)F; reaction energy -6.7 ± 0.9 kcal/mol   Ea = 79.0 ± 1.0 kcal/mol  ([1,2] shift of a group)


# CC[C@@H]1CC2=CC[C@@H]1C2
1. C=C[C@]12C[C@@H](CC)[C@H]1C2; reaction energy -14.7 ± 0.4 kcal/mol   Ea = 39.9 ± 2.1 kcal/mol  ([1,3] shift of a group)


# C#CC1=NCCC1OC
1. C=C1COC2CCN=C12; reaction energy -28.1 ± 0.6 kcal/mol   Ea = 64.0 ± 2.1 kcal/mol
2. C#CC1=CCC=N1.CO; reaction energy 11.9 ± 0.6 kcal/mol   Ea = 66.1 ± 0.6 kcal/mol  (loss of methanol)
3. C=C=C1N=CCC1OC; reaction energy -3.0 ± 0.6 kcal/mol   Ea = 82.3 ± 0.6 kcal/mol  ([1,5] hydrogen shift)
4. C#CC(N=C)C(=C)OC; reaction energy 21.9 ± 0.6 kcal/mol   Ea = 90.6 ± 0.6 kcal/mol


# C=C(C)C(C)([SiH3])OC
1. C=O.CC(C)=C(C)[SiH3]; reaction energy 6.4 ± 0.6 kcal/mol   Ea = 42.9 ± 0.6 kcal/mol  (loss of formaldehyde)
2. C=C(C)C(C)[SiH2]OC; reaction energy -41.4 ± 0.6 kcal/mol   Ea = 47.4 ± 0.6 kcal/mol
3. COC1(C)[SiH2]C1(C)C; reaction energy 9.9 ± 0.6 kcal/mol   Ea = 52.6 ± 0.6 kcal/mol
4. C=C(C)C(=C)[SiH3].CO; reaction energy 12.5 ± 0.6 kcal/mol   Ea = 60.1 ± 0.6 kcal/mol  (loss of methanol)
5. C=C(C)C(C)=[SiH2].CO; reaction energy 27.0 ± 0.6 kcal/mol   Ea = 63.5 ± 0.6 kcal/mol  (loss of methanol)


# CC(ON)(ON)C(O)=S
1. CC(ON)(ON)C(=O)S; reaction energy -4.5 ± 0.6 kcal/mol   Ea = 29.6 ± 0.6 kcal/mol  ([1,3] hydrogen shift)
2. C/C(ON)=C(\O)S.N=O; reaction energy 44.8 ± 0.6 kcal/mol   Ea = 54.7 ± 0.6 kcal/mol


# CCC1=C(C)CCCO1
1. C=CCC(C)C(=O)CC; reaction energy 2.5 ± 0.4 kcal/mol   Ea = 69.6 ± 0.4 kcal/mol
2. CC=C=C(C)CCCO; reaction energy 28.9 ± 0.4 kcal/mol   Ea = 83.8 ± 0.4 kcal/mol
3. CC/C=C(\C)CCC=O; reaction energy 7.8 ± 0.4 kcal/mol   Ea = 100.5 ± 0.4 kcal/mol


# C=C(O)SN=C=C(C)C
1. C=C=O.CC(C)C#[N+][S-]; reaction energy 6.9 ± 0.7 kcal/mol   Ea = 33.9 ± 0.6 kcal/mol  (loss of ketene)
2. CC(C)=C1CC(O)=S=N1; reaction energy -0.3 ± 0.6 kcal/mol   Ea = 39.9 ± 0.6 kcal/mol  (ring closure (ring of 5))
3. CC(=O)SN=C=C(C)C; reaction energy -16.4 ± 0.6 kcal/mol   Ea = 54.2 ± 0.6 kcal/mol  ([1,3] hydrogen shift)
4. C=C=O.CC(C)=C=NS; reaction energy 17.8 ± 0.6 kcal/mol   Ea = 54.5 ± 0.6 kcal/mol  (loss of ketene)


# CNC#CCBr.N=NCCO
1. C[NH+]=C=C(CBr)N[N-]CCO; reaction energy -5.8 ± 0.8 kcal/mol   Ea = 18.6 ± 0.8 kcal/mol  (addition)
2. CN/C(=C\CBr)N/N=C/CO; reaction energy -47.1 ± 0.8 kcal/mol   Ea = 33.6 ± 0.8 kcal/mol  (addition)